Lowest calculated barriers found (gas phase, no zero-point energy; products apart; closed-shell steps only)

# N=CCc1ccc(F)cc1
  C#N.C=C1C=CC(F)=CC1   barrier 60.2 ± 0.7 kcal/mol, ΔE 40.0 ± 0.7 kcal/mol  (loss of hydrogen cyanide)
  Fc1ccc(C2CN2)cc1   barrier 71.1 ± 2.1 kcal/mol, ΔE 15.3 ± 0.7 kcal/mol
  C#N.Cc1ccc(F)cc1   barrier 98.3 ± 0.8 kcal/mol, ΔE 8.1 ± 0.7 kcal/mol  (loss of hydrogen cyanide)
  FC1=CC=C2CC=NC2C1   barrier 99.6 ± 0.7 kcal/mol, ΔE 18.2 ± 0.7 kcal/mol
  FC1=C[C@H]2N=CC[C@@H]2C=C1   barrier 105.1 ± 0.8 kcal/mol, ΔE 26.1 ± 0.7 kcal/mol
  FC1=CCC2(C=C1)CC=N2   barrier 107.3 ± 2.2 kcal/mol, ΔE 41.9 ± 0.7 kcal/mol